Loss of carbon dioxide: 6 computed examples (gas phase, electronic energies; products apart; closed-shell steps only; ±0.5 kcal/mol)

(reaction energy, barrier; kcal/mol)
- C[C@H](O)[C@H](O)CC(=O)O → C[C@@H](O)[C@H](C)O.O=C=O: -4.9, 77.2
- CC(=O)C[C@H](O)[C@H](O)CC(=O)O → CC(=O)C[C@H](O)[C@@H](C)O.O=C=O: -2.6, 77.3
- O=C(O)CC[C@H](O)[C@H](O)CO → CC[C@H](O)[C@H](O)CO.O=C=O: -4.5, 79.7
- C#CC[C@H](O)[C@@H](O)CC(=O)O → C#CC[C@H](O)[C@H](C)O.O=C=O: -4.1, 80.1
- C=CC[C@H](O)[C@H](O)CC(=O)O → C=CC[C@H](O)[C@@H](C)O.O=C=O: -3.6, 81.1
- O=C(O)C(=O)NCO → O=C=O.O=CNCO: -6.5, 81.7